Computed reactions and their energies (gas phase, no zero-point energy; products apart; from a machine-learned potential, ±3 kJ/mol)

C[C:4]#C[N:3](CF)[C:2](=O)[OH:1]>>C[CH:4]=C=[N:3]CF.O=[C:2]=[O:1]
broken O1–H5, C2–N3; formed C4–H5
reaction energy -47 kJ/mol

CC#C[N:3](CF)[C:2](=O)[OH:1]>>CC#C[NH:3]CF.O=[C:2]=[O:1]
broken O1–H4, C2–N3; formed N3–H4
reaction energy -9 kJ/mol

C[C:3]#CN(C(=O)O)[CH2:1][F:2]>>C/[C:3](=[C-]/[N+](C(=O)O)=[CH2:1])[F:2]
broken C1–F2; formed F2–C3
reaction energy 175 kJ/mol